Loss of propene, calculated (electronic energies, gas phase; products apart; closed-shell steps only; from a machine-learned potential)

reaction energy, barrier in kcal/mol
CCCC(Cl)=C=CO | C=CC.OCC#CCl | 36.8 ± 0.6 | 64.6 ± 0.6
CCCN=C=C(F)PS | C=CC.N#CC(F)PS | -2.9 ± 0.6 | 39.2 ± 0.7
CCCC(C#C[SiH2]C)CC | C=CC.CCC=C=C[SiH2]C | 30.4 ± 0.7 | 61.7 ± 0.7
[BH3-]/[O+]=C/CC(C)C | C=CC.[BH3-][OH+]C=C | 39.0 ± 0.5 | 57.3 ± 0.5
C=CCC(C)(Cl)C=C | C=CC.C=CC(=C)Cl | 22.2 ± 0.6 | 60.5 ± 0.6
CCCON(C)C=N | C=CC.CN(O)C=N | 15.1 ± 0.6 | 66.4 ± 0.6
C=C/C=C/OCCC | C=CC.C=CCC=O | 13.5 ± 0.3 | 51.1 ± 0.4